Easiest reactions found, calculated (gas phase, electronic energies; relative to the pair in contact; products in contact; from a machine-learned potential, ±0.6 kcal/mol)

Reactions of CC(=O)OC1CN1.[NH4+]
- CC(=O)OC1C[NH2+]1.N: barrier 0.8 kcal/mol, ΔE = -0.8 kcal/mol